Lowest calculated barriers found (gas phase, electronic energies; products apart; closed-shell steps only)

{"reactant": "CC1=NOCC1(S)CN", "reactions_kj_mol": [{"product": "Cc1nocc1CN.S", "barrier": 228, "reaction_energy": 3, "error": 9, "type": "loss of hydrogen sulfide"}, {"product": "C=N.CC1=C(S)CON1", "barrier": 230, "reaction_energy": 164, "error": 3}, {"product": "C/C(N=O)=C(\\CN)CS", "barrier": 295, "reaction_energy": 103, "error": 3}, {"product": "C=N.CC1=NOC[C-]1[SH2+]", "barrier": 343, "reaction_energy": 370, "error": 3}, {"product": "C=C(S)C(C)(CN)N=O", "barrier": 359, "reaction_energy": 128, "error": 9}]}

---

{"reactant": "CCCC(OCO)SCC", "reactions_kj_mol": [{"product": "CC/C=C/SCC.OCO", "barrier": 283, "reaction_energy": 68, "error": 3}]}